Substituent effects on [R]C1=CC1 with cyclopentadiene ([4+2] cycloaddition), calculated (gas phase, no zero-point energy; relative to separate molecules; lowest routes found)

R = trifluoromethoxy: C1=CCC=C1.FC(F)(F)OC1=CC1 → FC(F)(F)O[C@]12C[C@H]1[C@H]1C=C[C@@H]2C1

| R | barrier (kJ/mol) | reaction energy (kJ/mol) |
|---|---|---|
| 4-cyanophenyl | 32 ± 5 | -180 ± 5 |
| cyanomethyl | 35 ± 3 | -201 ± 3 |
| H | 36 ± 1 | -198 ± 1 |
| 2-thienyl | 38 ± 4 | -180 ± 4 |
| trifluoromethoxy | 40 ± 4 | -212 ± 4 |
| methyl | 44 ± 2 | -186 ± 2 |
| cyclopropyl | 44 ± 2 | -182 ± 2 |